Isomers by computed energy, eV (gas phase, no zero-point energy; best shapes found; ±0.03 eV)

C/C=C/C(C)=C(C)/C=C/S < C=C(/C=C/C)C(C)(C)C=S < C=C(/C=C/C)[C@]1(C)C[C@H]1S
0.00, 0.23, 0.43

CC[Si](C)(O)C=S < CC[SiH](C)OC=S < CC[Si@]1(C)O[C@@H]1S
0.00, 0.24, 1.25

CC(=S)C(C)CS < CSC(C)C(C)=S < CCC(S)C(C)=S < C[C@H]1CS[C@@]1(C)S < C/C(S)=C(/C)CS
0.00, 0.01, 0.02, 0.04, 0.12

CCO/C(=C/NC)N=O < CCOC(/C=N/C)N=O < C=N[C@H]1[C@H](OCC)N1O
0.00, 0.44, 0.76

CC1=NCCN1C(C)CBr < C=C1NCCN1C(C)CBr < C=NC(=C)N(C)C(C)CBr < C=C=NCCNC(C)CBr < CC1=[N+](C(C)CBr)[CH-]CN1 < C=C1[N-]CC[NH+]1C(C)CBr
0.00, 0.46, 1.32, 1.48, 2.01, 2.15

C[C@H]1S[C@@]1(C#N)[C@@H](N)O < C=C[C@](S)(C#N)[C@@H](N)O < C[C@H]1S[C@]12C(=N)O[C@@H]2N < C/C=[S+]\[C-](C#N)C(N)O
0.00, 0.26, 0.45, 1.47